Easiest reactions found, calculated (electronic energies, gas phase; products apart; closed-shell steps only; machine-learned potential)

{"reactant": "CP1C=NN1", "reactions_ev": [{"product": "C/P=C/N=N", "barrier": 1.15, "reaction_energy": 0.54, "error": 0.02, "type": "ring opening"}, {"product": "C#N.CP=N", "barrier": 1.82, "reaction_energy": -0.36, "error": 0.09, "type": "retro-[2+2] cycloaddition"}, {"product": "CC1[N-][NH+]=P1", "barrier": 1.97, "reaction_energy": 0.5, "error": 0.02, "type": "[1,2] shift of a group"}, {"product": "C/P=C\\N=N", "barrier": 2.01, "reaction_energy": 0.44, "error": 0.09, "type": "ring opening"}]}


{"reactant": "C=CC1=C(F)CO1", "reactions_ev": [{"product": "C=CC(=O)C(=C)F", "barrier": 1.25, "reaction_energy": -1.31, "error": 0.02, "type": "ring opening"}, {"product": "C/C=C1\\OC=C1F", "barrier": 3.26, "reaction_energy": 0.14, "error": 0.03, "type": "[1,5] hydrogen shift"}, {"product": "C/C=C1/OC=C1F", "barrier": 3.62, "reaction_energy": 0.16, "error": 0.02, "type": "[1,5] hydrogen shift"}, {"product": "C=C=C=C(F)CO", "barrier": 3.92, "reaction_energy": 0.28, "error": 0.03}]}


{"reactant": "C=CN(N)C1C=C(C)CS1", "reactions_ev": [{"product": "C=CN(N)/C=C/C(C)C=S", "barrier": 2.53, "reaction_energy": 0.84, "error": 0.03}, {"product": "C=CN1N[C@]2(C)CS[C@H]1C2", "barrier": 4.03, "reaction_energy": -0.26, "error": 0.03}, {"product": "C=CN1N[C@H]2[C@H](C)CS[C@H]21", "barrier": 4.22, "reaction_energy": 0.43, "error": 0.03}]}


{"reactant": "C=C=C1C(=O)C[C@H](CS)[C@H]1C", "reactions_ev": [{"product": "C=C[C@@]12SC[C@@H](CC1=O)[C@H]2C", "barrier": 2.28, "reaction_energy": -1.08, "error": 0.09}, {"product": "C[C@H]1c2ccoc2C[C@@H]1CS", "barrier": 2.4, "reaction_energy": -0.72, "error": 0.03}, {"product": "C=CC(CS)CC(=O)C#CC", "barrier": 2.51, "reaction_energy": 0.94, "error": 0.03}, {"product": "C=C=C1C(=O)CCC1C.C=S", "barrier": 3.63, "reaction_energy": 1.21, "error": 0.03}, {"product": "C=C=C=C(C)C(CS)CC=O", "barrier": 3.88, "reaction_energy": 1.36, "error": 0.04}, {"product": "C=C=C(C=O)C(C)C(=C)CS", "barrier": 3.94, "reaction_energy": 0.93, "error": 0.04}]}